Easiest reactions found, calculated (gas phase, no zero-point energy; reactants and products apart; closed-shell steps only)

NC(O)(P)C/N=N/CO

| product | barrier (kcal/mol) | reaction energy (kcal/mol) |
|---|---|---|
| N.O=C(P)C/N=N/CO | 40.8 ± 0.6 | 7.5 ± 0.6 |

C=C(CS)/N=C/CC

| product | barrier (kcal/mol) | reaction energy (kcal/mol) |
|---|---|---|
| C=C=NCCC.C=S | 56.9 ± 0.6 | 37.5 ± 0.6 |
| C/C=C/N=C(\C)CS | 63.4 ± 0.6 | -2.8 ± 0.6 |
| C=C(CS)N/C=C/C | 71.8 ± 0.6 | 2.4 ± 0.6 |
| C=C1CSN1CCC | 86.1 ± 0.6 | 16.7 ± 0.6 |
| C=C/N=C/CC.C=S | 112.7 ± 0.7 | 28.8 ± 0.6 |

C=CC(=C)C.CSCC(=O)SC

| product | barrier (kcal/mol) | reaction energy (kcal/mol) |
|---|---|---|
| CSCC1(SC)CC=C(C)CO1 | 39.4 ± 0.8 | -10.8 ± 0.9 |
| CSC(=O)C(CC=C(C)C)SC | 41.1 ± 2.2 | -23.3 ± 0.8 |
| CSCC(=O)SCCC=C(C)C | 53.1 ± 2.2 | -22.8 ± 0.8 |
| C=C=C(C)COC(CSC)SC | 65.0 ± 0.8 | 21.6 ± 0.8 |

CC(=O)O.CSC(=O)CCl

| product | barrier (kcal/mol) | reaction energy (kcal/mol) |
|---|---|---|
| CSC(O)(CCl)OC(C)=O | 16.4 ± 0.7 | 1.7 ± 0.7 |
| CS/C(=C/Cl)OC(C)(O)O | 44.0 ± 0.7 | 19.7 ± 0.7 |
| CSC(O)(CCl)CC(=O)O | 76.7 ± 0.8 | -4.2 ± 0.7 |
| CCl.CSC(=O)OC(C)=O | 84.4 ± 0.7 | 5.4 ± 0.7 |